Computed reactions, easiest found (gas phase, electronic energies; reactants and products apart; ±0.8 kcal/mol)

reactant: COC([SiH3])=S.O=NCC(=O)Cl
product: COC([SiH3])SO/N=C/C(=O)Cl
barrier: 37.8 kcal/mol
reaction energy: -6.2 kcal/mol

reactant: COC([SiH3])=S.O=NCC(=O)Cl
product: COC(=S)[SiH2]Cl.O=CCN=O
barrier: 41.5 kcal/mol
reaction energy: -27.4 kcal/mol